Isomers, calculated energies in kJ/mol (electronic energies, gas phase; best shapes found; machine-learned potential, ±2 kJ/mol)

| isomer | energy |
|---|---|
| C#CC[C@@](S)(OC)[C@@H](N)C=O | 0 |
| C#CCC(S)(OC)C(=N)CO | 18 |
| C#CC[C@@](S)(OC)[C@]1(N)CO1 | 62 |

| isomer | energy |
|---|---|
| C[C@@]12CCS[C@@H](CC1=O)C2 | 0 |
| CC(=O)C1(C)C=CSCC1 | 57 |
| C=C(O)C1(C)C=CSCC1 | 105 |
| C=CC(C)(CC=S)C(C)=O | 158 |
| C=CC(C)(/C=C\S)C(C)=O | 168 |

| isomer | energy |
|---|---|
| CC(=O)[C@H](C)[C@@H](C)N | 0 |
| C/C=C(\C)C(N)CO | 67 |
| C[C@@H](O)[C@]1(C)C[C@H]1N | 87 |

| isomer | energy |
|---|---|
| CCN=C=C=C=O | 0 |
| CC(=N)C=C=C=O | 36 |
| C/C=N/C=C=C=O | 46 |
| CC1N=C1C=C=O | 54 |
| CC1C(=N)C1=C=O | 84 |
| CC1NC1=C=C=O | 122 |

| isomer | energy |
|---|---|
| FCCC1=CCC/C1=C/Cl | 0 |
| C=C/C(=C\C=C/Cl)CCF | 66 |
| C=C/C(CCF)=C1\CC1Cl | 150 |

| isomer | energy |
|---|---|
| C[C@@H]1CCC[C@@H]1PCl | 0 |
| CC[C@@H]1[C@H](C)CP1Cl | 22 |
| CCC1P(Cl)C1(C)C | 27 |
| C=C(C)C(CC)PCl | 52 |

| isomer | energy |
|---|---|
| CC(=O)C(C)(N)[SiH3] | 0 |
| CO/C(C)=C(/N)[SiH3] | 90 |
| CO/C([SiH3])=C(\C)N | 91 |

| isomer | energy |
|---|---|
| C=C(Cl)[C@@]1(CC)C[C@H](Cl)S1 | 0 |
| C=C/C(CC(S)Cl)=C(\C)Cl | 11 |
| C=C(Cl)/C(=C\C)CC(S)Cl | 25 |

| isomer | energy |
|---|---|
| N#CCc1cccc([N+]#N)c1 | 0 |
| N#C[C@H]1[C@H]2C=C([N+]#N)C=C[C@@H]12 | 140 |
| N#[N+]c1cccc(C2C=N2)c1 | 150 |

| isomer | energy |
|---|---|
| CC1(C)SN=CC1=O | 0 |
| CC1CSN=CC1=O | 16 |
| C=C(C)C(=O)/C=N\S | 114 |